[R][SiH2]Cl with hydroxylamine: calculated barriers against R (gas phase, no zero-point energy; relative to separate molecules; closed-shell steps only; lowest routes found)

R = methylthio: CS[SiH2]Cl.NO → CS[SiH](Cl)NO.[H][H]

barrier, kcal/mol
Cl[SiH2]Br.NO → ON[SiH](Cl)Br.[H][H]: 36.2 ± 0.3
NO.OC[SiH2]Cl → OC[SiH](Cl)NO.[H][H]: 38.0 ± 0.4
CS[SiH2]Cl.NO → CS[SiH](Cl)NO.[H][H]: 39.8 ± 0.4
CP(C)[SiH2]Cl.NO → CP(C)[SiH](Cl)NO.[H][H]: 40.1 ± 0.5
CC(C)(C)[SiH2]Cl.NO → CC(C)(C)[SiH](Cl)NO.[H][H]: 41.9 ± 0.6
NO.[SiH3]Cl → ON[SiH2]Cl.[H][H]: 48.3 ± 0.3